Loss of acetylene, calculated reaction energy (gas phase, electronic energies; products apart; closed-shell steps only; ±0.7 kcal/mol)

reaction energy in kcal/mol
C=CC(C)(C#CC)N=C>>C#C.CC#C/C(C)=N\C  +32
C=CSC#C/C=C/O>>C#C.O/C=C/C=C=S  +27
C#C[C@](C)(O)[C@](Cl)(CN)N=N>>C#C.CC(=O)C(Cl)(CN)N=N  +16
C=C[C@](N)(C#N)CS[C@H](N)O>>C#C.N=C=C(N)CSC(N)O  +67